Isomers by computed energy, kJ/mol (gas phase, no zero-point energy; best shapes found; from a machine-learned potential, ±3 kJ/mol)

C=C[Si](C)(O)S  0
C[Si](C)(O)C=S  70
C[Si@]1(O)C[C@@H]1S  156

---

C/C(C=O)=C(N)\C=C\N  0
CC1C(=O)N/C1=C\CN  15
C[C@H]1C(=N)[C@H](CN)C1=O  63
CC(=C=O)/C(N)=C/CN  70
NCC/C(N)=C1\CC1=O  157

---

CC1=[N+]2[BH2-]SC2CC1(C)C  0
BN1C(=C)C(C)(C)CC1S  8
BN(C=S)C(=C)C(C)(C)C  66
BNC(=C)C(C)(C)CC=S  73
BN1[C]CSC1CC(C)C  203

---

C/C(Cl)=C/C(C)O  0
C[C@H](Cl)[C@@H]1O[C@H]1C  41
C[C@H]1O[C@H]1[C@H](C)Cl  45